Calculated reactions, lowest barriers found (electronic energies, gas phase; products apart, ions in contact; from a machine-learned potential)

From BC(N)=C=C=O
  BC(=N)C=C=O   barrier 47 ± 1 kcal/mol; energy change -1 ± 1 kcal/mol  ([1,3] hydrogen shift)
  NC1=C(C=O)B1   barrier 49 ± 1 kcal/mol; energy change -13 ± 1 kcal/mol
  NC1=C=C(O)B1   barrier 79 ± 1 kcal/mol; energy change 22 ± 1 kcal/mol
  N=C1BC1=C=O.[H][H]   barrier 83 ± 1 kcal/mol; energy change 36 ± 1 kcal/mol  (loss of hydrogen)


From C=COCC1=C=C(C)OC=C1
  C=COC/C(C#CC)=C/C=O   barrier 12 ± 1 kcal/mol; energy change -17 ± 1 kcal/mol  (ring opening)
  C=CO/C=C1/C=COC(C)=C1   barrier 50 ± 1 kcal/mol; energy change -45 ± 1 kcal/mol


From CC(C)CC[N+](C)(C)[O-]
  C=CC(C)C.CN(C)O   barrier 29 ± 1 kcal/mol; energy change 7 ± 1 kcal/mol
  C=[N+](C)CCC(C)C.[OH-]   barrier 42 ± 1 kcal/mol; energy change 18 ± 1 kcal/mol  (loss of hydroxide)
  CC(C)C[CH-][N+](C)(C)O   barrier 45 ± 1 kcal/mol; energy change 40 ± 1 kcal/mol  ([1,3] hydrogen shift)
  CC(C)CC(O)N(C)C   barrier 45 ± 1 kcal/mol; energy change -46 ± 1 kcal/mol
  CC(C)CCON(C)C   barrier 62 ± 1 kcal/mol; energy change -10 ± 1 kcal/mol  ([1,2] shift of a group)
  CON(C)CCC(C)C   barrier 62 ± 1 kcal/mol; energy change -8 ± 1 kcal/mol  ([1,2] shift of a group)
  C=C.C=CC.CN(C)O   barrier 83 ± 1 kcal/mol; energy change 33 ± 1 kcal/mol


From FCCNCS
  FCC[NH2+]C[S-]   barrier 31 ± 1 kcal/mol; energy change 21 ± 1 kcal/mol  ([1,3] hydrogen shift)
  C=NCCF.S   barrier 44 ± 1 kcal/mol; energy change 18 ± 1 kcal/mol  (loss of hydrogen sulfide)
  C=CNCS.F   barrier 68 ± 1 kcal/mol; energy change 8 ± 1 kcal/mol  (loss of hydrogen fluoride)
  C1CSCN1.F   barrier 70 ± 1 kcal/mol; energy change -5 ± 1 kcal/mol  (loss of hydrogen fluoride)
  F[CH-]C[NH2+]CS   barrier 76 ± 1 kcal/mol; energy change 73 ± 1 kcal/mol  ([1,3] hydrogen shift)


From O=C1CC(CO)C=C1Cl
  C=O.O=C1CC=CC1Cl   barrier 52 ± 1 kcal/mol; energy change 25 ± 1 kcal/mol  (loss of formaldehyde)
  O[C@@]12C[C@@H](C=C1Cl)CO2   barrier 59 ± 1 kcal/mol; energy change 13 ± 1 kcal/mol
  O=C1C[C@@H]2CO[C@@H]2[C@H]1Cl   barrier 68 ± 1 kcal/mol; energy change 13 ± 1 kcal/mol
  OCC1C=C(O)C(Cl)=C1   barrier 78 ± 1 kcal/mol; energy change 11 ± 1 kcal/mol  ([1,3] hydrogen shift)
  O=C=CC(/C=C/Cl)CO   barrier 85 ± 1 kcal/mol; energy change 28 ± 1 kcal/mol
  C=O.O=C1CCC=C1Cl   barrier 94 ± 1 kcal/mol; energy change 20 ± 1 kcal/mol  (loss of formaldehyde)


From CNSC#CC#CCl
  C=N.S=C=CC#CCl   barrier 37 ± 1 kcal/mol; energy change 5 ± 1 kcal/mol
  C#CC#CCl.CN=S   barrier 95 ± 2 kcal/mol; energy change 38 ± 2 kcal/mol